Calculated barriers for different R in [R]CC#N with acetic acid (addition) (gas phase, no zero-point energy; relative to separate molecules; lowest routes found; machine-learned potential, ±2 kJ/mol)

R = hydroxy: CC(=O)O.N#CCO → CC(O)(O)N=C=CO

R,barrier / kJ/mol,reaction energy / kJ/mol
2-furyl,186,104
mercapto,190,109
methylthio,195,113
chloro,195,119
amino,209,130
hydroxy,210,131